Calculated relative energies of isomers, kJ/mol (gas phase, no zero-point energy; best shapes found; from a machine-learned potential)

N=C1CC(C(=O)O)CO1 < N#CCC(CO)C(=O)O < N=C1CC(CO)C(=O)O1 < N#CCC(CO)=C(O)O < N#CCC1COC1(O)O
0, 13 ± 3, 18 ± 3, 100 ± 3, 104 ± 3

CC(=O)C(=C=S)OP < CC1=C(OP)C(=S)O1 < CC1OC([S-])=C1[O+]=P
0, 70 ± 2, 110 ± 9